Loss of chloride, calculated (gas phase, no zero-point energy; products in contact; machine-learned potential)

barrier, reaction energy in kcal/mol
- [S-]CCCl → C1CS1.[Cl-]: 5.3 ± 0.3, -5.6 ± 0.3
- [S-]CCCl → CC=S.[Cl-]: 36.3 ± 0.3, -10.2 ± 0.3
- O=C1N(S)CN1Cl → C=NC(=O)N=[SH+].[Cl-]: 51.9 ± 2.1, 37.9 ± 2.1
- CN1CSC(Cl)C1 → C=[N+](C)CC=S.[Cl-]: 38.0 ± 0.5, 35.8 ± 0.5
- [S-]CCCl → C=CS.[Cl-]: 44.0 ± 0.3, -10.9 ± 0.3